Lowest calculated barriers found (gas phase, no zero-point energy; reactants and products apart)

reaction, reaction energy, barrier (kJ/mol)
Br.N#C/C=C\C#N>>N#C/C=C\C(=N)Br  -24 ± 2  142 ± 2
Br.N#C/C=C\C#N>>N#CC(Br)C=C=N  +36 ± 2  168 ± 3
Br.N#C/C=C\C#N>>N#C/C=C\[C]NBr  +153 ± 2  170 ± 2
Br.N#C/C=C\C#N>>N#CCC(Br)C#N  -64 ± 2  194 ± 9
Br.N#C/C=C\C#N>>N#C/C=C(/Br)C#N.[H][H]  +92 ± 2  419 ± 3
N#C/C=C/N.c1c[nH]cn1>>N#C[C@@H](C=N)[C@H]1CN=CN1  +3 ± 3  186 ± 3
N#C/C=C/N.c1c[nH]cn1>>N#C[C@@H](C=N)[C@@H]1CN=CN1  +11 ± 3  198 ± 3
C=NSC=O.C[C@@H](Br)[C@@H](O)S>>C=NS.C[C@@H](Br)[C@H](S)OC=O  -14 ± 3  160 ± 3
C=NSC=O.C[C@@H](Br)[C@@H](O)S>>C=NS[C@H](O)O[C@@H](S)[C@@H](C)Br  -13 ± 3  168 ± 3
N#C/C=C\OC(F)(F)F.c1ccoc1>>N#C[C@@H]1[C@H](OC(F)(F)F)[C@@H]2C=C[C@H]1O2  -53 ± 4  85 ± 4
N#C/C=C\OC(F)(F)F.c1ccoc1>>FC(F)(F)O[C@@H]1C=C=N[C@@H]2OC=C[C@@H]21  +120 ± 4  209 ± 4
C=C=C(CC)COCCC>>C=CC(=C)CC.CCC=O  -40 ± 2  194 ± 2
C=C=C(CC)COCCC>>C=C.CC#CCOCCC  +118 ± 2  246 ± 2
C=C=C(CC)COCCC>>CCCOCC1=CCCC1  -111 ± 2  456 ± 2
C#N.Cc1ccc(/C=C/C#N)cc1>>Cc1ccc(C=C=C=NC=N)cc1  +117 ± 4  213 ± 4
N.N#C/C=C/CO>>N#CCC(N)CO  -74 ± 2  172 ± 2
N.N#C/C=C/CO>>N#CC(N)CCO  -62 ± 2  236 ± 2
C=C/C=C/OC.CC(=O)O/C=C/C#N>>CO[C@@H]1C=CC[C@](C)(O/C=C/C#N)O1  -64 ± 4  104 ± 4
C=C=C1CSCCC1C>>C=CC(=C)C(C)CC=S  +31 ± 3  223 ± 3
C=C=C1CSCCC1C>>C=CCCSCC#CC  +94 ± 3  251 ± 3
C=C=C1CSCCC1C>>C=C=C(C=S)C(C)CC  +58 ± 3  322 ± 9
C=C=C1CSCCC1C>>C1=C2CSCCC2CC1  -115 ± 3  441 ± 3
CS(=O)C(c1ccccc1)c1ccc(F)cc1>>[CH2-][S+](O)C(c1ccccc1)c1ccc(F)cc1  +122 ± 5  214 ± 5
N[C@@]1([C@@H](Cl)Br)CCO1>>C=C(N)C(Cl)Br.C=O  +64 ± 2  205 ± 2
BO.N#C/C=C/O>>N#CC(BO)CO  -128 ± 2  60 ± 2
BO.N#C/C=C/O>>N#C/C=C/OBO.[H][H]  -113 ± 2  115 ± 2
BO.N#C/C=C/O>>OBN=C=CCO  -96 ± 2  159 ± 2
BO.N#C/C=C/O>>BOC(O)CC#N  -66 ± 2  200 ± 2
BO.N#C/C=C/O>>BOC(=N)/C=C/O  -18 ± 2  218 ± 2
BO.N#C/C=C/O>>N=C=CC(O)BO  -11 ± 2  275 ± 2